Lowest calculated barriers found (gas phase, no zero-point energy; reactants and products apart; from a machine-learned potential)

reaction, barrier, reaction energy (kJ/mol)
CBC.N#CCCC(=O)Cl -> CB(C)/N=C\CCC(=O)Cl | 46 ± 3 | -149 ± 3
CBC.N#CCCC(=O)Cl -> CB/N=C(/C)CCC(=O)Cl | 115 ± 3 | -127 ± 3
CBC.N#CCCC(=O)Cl -> C.CBC(CC#N)C(=O)Cl | 154 ± 3 | -7 ± 3
CN1CC1C#CCl -> C=NCC=C=CCl | 141 ± 2 | -81 ± 2
CN1CC1C#CCl -> C=NCCC#CCl | 245 ± 9 | -65 ± 2